Computed reactions, easiest found (gas phase, electronic energies; products apart; closed-shell steps only)

# CC1(C)CCCNC1O
  CC(C)(C=O)CCCN   activation energy 42 ± 1 kcal/mol; ΔE = 11 ± 1 kcal/mol
  CC1(C)C=NCCC1.O   activation energy 50 ± 1 kcal/mol; ΔE = 12 ± 1 kcal/mol  (loss of water)
  CC(C)CCCNC=O   activation energy 83 ± 1 kcal/mol; ΔE = -3 ± 1 kcal/mol
  CC(C)C1(O)CCCN1   activation energy 126 ± 1 kcal/mol; ΔE = 3 ± 1 kcal/mol

# CN1CC1=C=C(O)CN
  CNCC#CC(=O)CN   activation energy 36 ± 1 kcal/mol; ΔE = -26 ± 1 kcal/mol
  C=NCC#CC(O)CN   activation energy 40 ± 1 kcal/mol; ΔE = -17 ± 1 kcal/mol
  CN(C)C#CC(=O)CN   activation energy 45 ± 1 kcal/mol; ΔE = -26 ± 1 kcal/mol
  C=NCC=C=C(O)CN   activation energy 49 ± 2 kcal/mol; ΔE = -20 ± 1 kcal/mol
  C=N.CN1CC1C#CO   activation energy 55 ± 1 kcal/mol; ΔE = 28 ± 1 kcal/mol
  CN1CC12C=C(O)CN2   activation energy 68 ± 1 kcal/mol; ΔE = -34 ± 1 kcal/mol

# O=NOCCCO
  N=O.O=CCCO   activation energy 43 ± 1 kcal/mol; ΔE = 11 ± 2 kcal/mol
  C=CCO.O=NO   activation energy 59 ± 1 kcal/mol; ΔE = 18 ± 1 kcal/mol
  C=CCON=O.O   activation energy 70 ± 1 kcal/mol; ΔE = 13 ± 1 kcal/mol  (loss of water)
  C=O.CCON=O   activation energy 96 ± 1 kcal/mol; ΔE = 18 ± 1 kcal/mol  (loss of formaldehyde)

# FC1=NCC=C1
  FC1=CCC=N1   activation energy 31 ± 1 kcal/mol; ΔE = 6 ± 1 kcal/mol  ([1,5] hydrogen shift)
  Fc1ccc[nH]1   activation energy 40 ± 1 kcal/mol; ΔE = -5 ± 1 kcal/mol  ([1,5] hydrogen shift)

# CC(=C=CN)CC=O
  C=COC(N)C#CC   activation energy 41 ± 1 kcal/mol; ΔE = 16 ± 1 kcal/mol  ([3,3] sigmatropic shift)
  C/C(=C\C=N)CC=O   activation energy 51 ± 1 kcal/mol; ΔE = -18 ± 1 kcal/mol  ([1,3] hydrogen shift)
  C/C(=C/C=N)CC=O   activation energy 52 ± 1 kcal/mol; ΔE = -18 ± 1 kcal/mol  ([1,3] hydrogen shift)
  CC(=C/C=O)/C=C/N   activation energy 60 ± 1 kcal/mol; ΔE = -22 ± 1 kcal/mol  ([1,3] hydrogen shift)
  CC1C=CO/C1=C\N   activation energy 66 ± 1 kcal/mol; ΔE = -17 ± 1 kcal/mol
  CC1=CCO/C1=C\N   activation energy 66 ± 1 kcal/mol; ΔE = -22 ± 1 kcal/mol
  C=C=O.CC#CCN   activation energy 69 ± 1 kcal/mol; ΔE = 23 ± 1 kcal/mol  (loss of ketene)
  C=C1CCO/C1=C\N   activation energy 77 ± 1 kcal/mol; ΔE = -17 ± 1 kcal/mol

# C=CC(=C=C(C=C)N=O)CO
  C=C/C(N=O)=C1/CC=C1CO   activation energy 30 ± 1 kcal/mol; ΔE = -8 ± 1 kcal/mol  (ring closure (ring of 4))
  C=C/C(CO)=C1/CC=C1N=O   activation energy 36 ± 1 kcal/mol; ΔE = -5 ± 2 kcal/mol  (ring closure (ring of 4))
  O=NC1=CCCC2C(CO)=C12   activation energy 47 ± 1 kcal/mol; ΔE = 3 ± 1 kcal/mol
  C=CC/C=C(\C#CN=O)CO   activation energy 59 ± 2 kcal/mol; ΔE = 11 ± 1 kcal/mol  ([1,5] shift of a group)

# CC[C@@H]1C[C@@H]2[C@@H](O)[C@@H](C)[C@H]12
  CC[C@@H]1CC[C@@H]1[C@H](C)C=O   activation energy 76 ± 1 kcal/mol; ΔE = -15 ± 1 kcal/mol

# N#Cc1ccc(CON=O)cc1
  N#Cc1ccc(C=O)cc1.N=O   activation energy 39 ± 1 kcal/mol; ΔE = 10 ± 2 kcal/mol
  C=C1C=CC(C#N)=CC1ON=O   activation energy 61 ± 1 kcal/mol; ΔE = 31 ± 1 kcal/mol  ([3,3] sigmatropic shift)

# C#CC1CC=C1Cl
  C#C/C=C(/Cl)C=C   activation energy 37 ± 1 kcal/mol; ΔE = -12 ± 1 kcal/mol  (ring opening)
  ClC1=CCC12C=C2   activation energy 73 ± 1 kcal/mol; ΔE = 17 ± 1 kcal/mol
  C#C[C@@]12C[C@@H]1[C@H]2Cl   activation energy 75 ± 1 kcal/mol; ΔE = 17 ± 1 kcal/mol

# C=C=C=C(C)NC=O
  C=C(C#CC)OC=N   activation energy 41 ± 1 kcal/mol; ΔE = 9 ± 1 kcal/mol  ([3,3] sigmatropic shift)
  C=C=C=C(C)/N=C/O   activation energy 43 ± 1 kcal/mol; ΔE = 8 ± 1 kcal/mol  ([1,3] hydrogen shift)
  C=C=C=C=C.N=CO   activation energy 65 ± 1 kcal/mol; ΔE = 40 ± 1 kcal/mol
  C=C=C1OCN=C1C   activation energy 81 ± 1 kcal/mol; ΔE = -5 ± 1 kcal/mol

# CC1=C(F)C=NCC1
  CC1CC=NC=C1F   activation energy 47 ± 1 kcal/mol; ΔE = 2 ± 1 kcal/mol  ([1,5] hydrogen shift)
  C[C@@]12CC=N[C@@H]1[C@H]2F   activation energy 66 ± 1 kcal/mol; ΔE = 14 ± 1 kcal/mol
  CC1=C(F)[CH-][NH+]=CC1   activation energy 67 ± 1 kcal/mol; ΔE = 25 ± 1 kcal/mol  ([1,2] hydrogen shift)
  C[C@@H]1C(F)=CN2C[C@H]12   activation energy 70 ± 1 kcal/mol; ΔE = 25 ± 1 kcal/mol
  CC1=CCN2CC12F   activation energy 81 ± 1 kcal/mol; ΔE = 18 ± 1 kcal/mol

# CC1(CN)CN1S
  CC1(CN)C[NH+]1[S-]   activation energy 44 ± 1 kcal/mol; ΔE = 5 ± 1 kcal/mol  ([1,2] hydrogen shift)
  [CH2-]/[N+](S)=C(/C)CN   activation energy 46 ± 1 kcal/mol; ΔE = 30 ± 1 kcal/mol  (ring opening)
  C=C(CN)CNS   activation energy 73 ± 1 kcal/mol; ΔE = -9 ± 1 kcal/mol
  C=N.CC1CN1S   activation energy 108 ± 1 kcal/mol; ΔE = 25 ± 1 kcal/mol